Isomers by computed energy, kJ/mol (electronic energies, gas phase; best shapes found; from a machine-learned potential)

C[C@H]1C(=O)O[C@](C)(N)[C@]1(C)N  0
C[C@@H]1C(=O)C[C@](N)(O)[C@]1(C)N  39 ± 3
C[C@@H]1C(=O)N[C@@]1(C)[C@@](C)(N)O  63 ± 3
CC1=C(O)O[C@](C)(N)[C@]1(C)N  90 ± 3
CC(=C=O)[C@@](C)(N)[C@@](C)(N)O  146 ± 3
C[C@@]1([C@@](C)(N)O)N[C@]1(C)C=O  173 ± 3

---

CC1=C[BH2-]C(C)C1=[NH2+]  0
B[C@@H]1C(C)=C(N)[C@H]1C  75 ± 2
BC(CC)C(C)=C=N  100 ± 2

---

C=CC(C)(OC)C(=O)S  0
C/C=C(/OC)C(=S)OC  49 ± 3
C=C/C(OC)=C(\S)OC  112 ± 3
COC1=CCC1(S)OC  123 ± 3
C=C/C(OC)=C(\[S-])[OH+]C  244 ± 3

---

C=N/N=C\COC(C)=O  0
C=NN/C=C/OC(C)=O  30 ± 3
C=COCC(=O)NN=C  46 ± 3
C=NNC1COC(=C)O1  75 ± 3
C=N/N=C/COC(=C)O  106 ± 3
C=NN/C=C/OC(=C)O  149 ± 3

---

C#CC1=CCSC1  0
C#C/C(C)=C/C=S  51 ± 2
C#CC(=C)C(=C)S  71 ± 2
C#CC(=C)C1CS1  72 ± 2
C#CC(=C)CC=S  80 ± 2

---

Cc1cc(C)c(O)o1  0
CC=C=C(C)C(=O)O  37 ± 1
C=CC1=C(C)C1(O)O  214 ± 1

---

BS/C=N/Cc1ccc(F)cc1  0
[BH3-][S+]=C=NCc1ccc(F)cc1  97 ± 4
[BH3-]/[S+]=C\N=C\c1ccc(F)cc1  100 ± 4

---

N#CC1=C([C]N)CC1  0
C=C1[C]N=C(N)C1=C  38 ± 9
NC1=C2CCC2=C=N1  173 ± 2
NC1=NC#CC12CC2  228 ± 2

---

CC1=NC(CN)CO1  0
C/C(O)=N/CCC=N  17 ± 2
CC(=O)/N=C\CCN  29 ± 2
C/C(O)=N/C=C\CN  54 ± 2
C/C(O)=N/[C@@H]1C[C@H]1N  82 ± 2
C=C/N=C(/C)OCN  87 ± 2
C=C(O)/N=C\CCN  99 ± 2

---

N/N=C(/N)C1=NC1  0
CN=C=C(N)N=N  7 ± 2
N=C(NN)C1=NC1  8 ± 2
C=N[C]/C(N)=N\N  46 ± 2
N=N/C(N)=C1/CN1  51 ± 2